Computed reactions, easiest found (electronic energies, gas phase; reactants and products apart; closed-shell steps only)

From C/C(P)=C(/F)[C@H]1C[C@@H]1C

| product | barrier (eV) | reaction energy (eV) |
|---|---|---|
| C=C(C)/C=C(/F)C(C)P | 2.58 ± 0.09 | -0.28 ± 0.03 |
| C[C@@H]1C=C(F)[C@@](C)(P)C1 | 2.75 ± 0.09 | -0.94 ± 0.03 |
| C=C(P)/C(F)=C/C(C)C | 2.89 ± 0.03 | -0.36 ± 0.03 |

From CC/C=C1/CCON1

| product | barrier (eV) | reaction energy (eV) |
|---|---|---|
| CCCC(=N)CC=O | 1.67 ± 0.09 | -1.71 ± 0.02 |
| C.C=CC1=NOCC1 | 2.82 ± 0.02 | 0.07 ± 0.02 |
| C=C/C(=C/CC)NO | 3.60 ± 0.03 | 0.36 ± 0.03 |

From C/C=C(\C#N)[SiH](C)CO

| product | barrier (eV) | reaction energy (eV) |
|---|---|---|
| C[C@H]1OC[Si@@H](C)[C@@H]1C#N | 2.41 ± 0.03 | -0.32 ± 0.03 |
| C/C=C1\C(=N)OC[SiH]1C | 2.68 ± 0.03 | 0.09 ± 0.03 |
| C/C=C(\C#N)[SiH](O)CC | 2.89 ± 0.03 | -1.65 ± 0.03 |
| CC[C@]1(C#N)C[Si@@H]1CO | 3.43 ± 0.09 | 1.05 ± 0.03 |
| C/C=C\C#N.C/[SiH]=C\O | 4.10 ± 0.03 | 2.33 ± 0.03 |

From CO/C(=N/C(C)C)C(C)=O

| product | barrier (eV) | reaction energy (eV) |
|---|---|---|
| CO/C(N=C(C)C)=C(\C)O | 1.92 ± 0.03 | 0.49 ± 0.03 |

From C#C[C@H](O)[C@@](S)(CC)N(C)O

| product | barrier (eV) | reaction energy (eV) |
|---|---|---|
| C#C[C@H](O)[C@@](S)(CC)N=C.O | 2.62 ± 0.03 | -1.05 ± 0.03 |

From Cc1n[nH][nH]n(N=S)o1.FC1=NCC1

| product | barrier (eV) | reaction energy (eV) |
|---|---|---|
| Cc1n[nH][nH]n(NSC2(F)CC=N2)o1 | 1.68 ± 0.04 | -0.60 ± 0.04 |
| Cc1n[nH][nH]n(N(S)N2CC=C2F)o1 | 2.19 ± 0.05 | 0.92 ± 0.04 |
| Cc1nn(C2=NCC2)[nH]n(N=S)o1.F | 2.20 ± 0.04 | -0.20 ± 0.04 |